Computed barriers and reaction energies (electronic energies, gas phase; reactants and products apart)

reactant: COc1ccc(C[C:1](=O)[F:2])cc1.[SiH4:3]
product: COc1ccc(C[CH:1]=O)cc1.[F:2][SiH3:3]
bonds: broken C1–F2, Si3–H4; formed C1–H4, F2–Si3
barrier: 39 ± 1 kcal/mol
reaction energy: -30 ± 1 kcal/mol

reactant: COc1c[cH:1]c(CC(=O)F)c[cH:2]1.[SiH4:3]
product: COC1=C[CH2:1]C(CC(=O)F)=C[CH:2]1[SiH3:3]
bonds: broken Si3–H4; formed C1–H4, C2–Si3
barrier: 47 ± 1 kcal/mol
reaction energy: 0 ± 1 kcal/mol

reactant: COc1c[cH:2]c(CC(=O)F)c[cH:1]1.[SiH4:3]
product: COC1=C[CH:2]([SiH3:3])C(CC(=O)F)=C[CH2:1]1
bonds: broken Si3–H4; formed C1–H4, C2–Si3
barrier: 51 ± 1 kcal/mol
reaction energy: 1 ± 1 kcal/mol

reactant: CO[c:1]1ccc(CC(=O)F)c[cH:2]1.[SiH4:3]
product: CO[C@@H:1]1C=CC(CC(=O)F)=C[C@H:2]1[SiH3:3]
bonds: broken Si3–H4; formed C1–H4, C2–Si3
barrier: 72 ± 2 kcal/mol
reaction energy: 6 ± 1 kcal/mol